Isomers by computed energy, kcal/mol (electronic energies, gas phase; best shapes found; ±0.5 kcal/mol)

isomer,energy
CC1=CC(=O)C(C)N1N,0.0
C=C/C(O)=C\C(C)=N\N,24.0
CC1=C[C@@]2(O)C[C@H]2N1N,32.7
CC1=[N+](N)[CH-]CC(=O)C1,39.6
C[C-]1C=C(O)CC=[N+]1N,41.6

isomer,energy
O=C(CCl)CCCl,0.0
O=CC(CCl)CCl,3.5
OC/C(=C/Cl)CCl,14.3
OC/C(=C\Cl)CCl,14.3
ClCC1(CCl)CO1,22.9
ClCC1(Cl)COC1,24.3